Easiest reactions found, calculated (gas phase, no zero-point energy; reactants and products apart; closed-shell steps only; ±0.02 eV)

reaction, barrier, reaction energy (eV)
C=NNCC(C)O >> C#N.CC(O)CN  2.50  -0.58
C=NNCC(C)O >> CC1CNNCO1  2.65  -0.20
C=NNCC(C)O >> C=CCNN=C.O  3.09  0.77
C=NNCC(C)O >> C=NN/C=C/C.O  3.22  0.56
C=C=CBr.SC1=NS1 >> C=CC(Br)N1SC1=S  0.87  -1.74
C=C=CBr.SC1=NS1 >> SC1=NC/C(=C/Br)S1  0.92  -3.46
C=C=CBr.SC1=NS1 >> C=C(CBr)N1SC1=S  1.10  -1.85
C=C=CBr.SC1=NS1 >> C#C[C@@H](Br)[C@]1(S)NS1  1.28  -1.15
C=C=CBr.SC1=NS1 >> C#C[C@@H](Br)N1S[C@@H]1S  1.57  -0.78
C=NSC1=C(C)NOC(N)C1 >> C=C1NO[C@@H](N)C[C@@]12SN2C  2.27  0.65